Isomers by computed energy, kcal/mol (electronic energies, gas phase; best shapes found; from a machine-learned potential)

CCN=C=C(OC)C(C)=S  0
CC/N=C/C(OC)=C1\CS1  1 ± 1
C/C=N/[C][C@]1(OC)S[C@H]1C  18 ± 1
C/C=N/C1=C(OC)C1(C)S  23 ± 1

FC1SNC=C1S  0
F/C=C1\CNSS1  2 ± 1
F[C@H]1SN[C@@H]2S[C@H]12  3 ± 1
FC1SNCC1=S  4 ± 1
N=CC(=S)C(F)S  7 ± 1
F[C@H]1SN2C[C@@]12S  31 ± 1
F[C@H]1SN2C[C@]12S  32 ± 1
F/C=C(\[S-])C[NH+]=S  40 ± 2
F[C@H]1[S+]=NC[C@H]1[S-]  41 ± 2
F[C-]1[S+]2NCC12S  64 ± 1

[NH2+]=C([BH2-]Cl)CO  0
NC(BCl)CO  1 ± 1
[NH2+]=CC(O)[BH2-]Cl  11 ± 1

O=C(Cl)C1=N[C@H]2C[C@H]2S1  0
O=C(Cl)C(=S)N=C1CC1  32 ± 1
O=C(Cl)C(=S)NC1C=C1  35 ± 1

N=[N+]([NH-])[C@H](F)[C@H](O)CS  0
O[C@H](CS)[C@@H](F)N1NN1  23 ± 1
OC(CS)C(F)[NH+]1[N-]N1  58 ± 1

C=C(Br)[C@H]1S[C@@H](S)C=C[C@@H]1N  0
C[C@]1(Br)[C@H]2S[C@@H](S)C=C[C@]21N  6 ± 1
C=C(Br)[C@H]1S[C@@H](S)C[C@@H]2N[C@@H]21  11 ± 1
C/C(Br)=C/SC(S)/C=C\C=N  12 ± 1
C=C(Br)C1[SH+]C([S-])C=CC1N  40 ± 1

C=C[C@]1([C@@H](C)O)SP1N  0
C/C=C(/SP=N)C(C)O  9 ± 1
C=CP(N)C(=S)C(C)O  18 ± 1
C=C[C@](S)(P=N)[C@@H](C)O  26 ± 1

C=C(OC)C(=O)OC  0
CO/C(C)=C(\O)C=O  4 ± 1
C=C(OC)C(=O)CO  6 ± 1
C=C(OC)C(O)C=O  12 ± 1
COC1(C)OCC1=O  13 ± 1
C=C(OC)C1(O)CO1  29 ± 1

CCC(CC=N)C(C)=N  0
CC(=N)CCCCC=N  2 ± 1
C[C@]1(N)CC[C@@H]1CC=N  9 ± 1

CC(F)C(=O)ON  0
CC(ON)C(=O)F  2 ± 1
C[C@H]1ON[C@]1(O)F  19 ± 1
C/C(ON)=C(/O)F  24 ± 1